Partners for CN(C)/C=C/CC(=O)O: lowest computed barriers found (gas phase, electronic energies; relative to separate molecules; from a machine-learned potential, ±0.8 kcal/mol)

- hydrogen chloride → CN(C)C(Cl)CCC(=O)O (barrier 5.5 kcal/mol, reaction energy -21.4 kcal/mol)
- formonitrile oxide → CN(C)[C@@H]1ON=C[C@H]1CC(=O)O (barrier 9.9 kcal/mol, reaction energy -46.4 kcal/mol)
- phosphaethene → CPC(/C=C\C(=O)O)N(C)C (barrier 13.9 kcal/mol, reaction energy -23.8 kcal/mol)
- pyridine → CN(C)[C@@H]1[C@H]2C=C[C@H](N=C2)[C@H]1CC(=O)O (barrier 29.9 kcal/mol, reaction energy -0.4 kcal/mol)
- methanol → COC(CCC(=O)O)N(C)C (barrier 35.5 kcal/mol, reaction energy -17.3 kcal/mol)
- hydroxylamine → CN(C)C(CCC(=O)O)ON (barrier 36.7 kcal/mol, reaction energy -17.0 kcal/mol)
- ammonia → CN(C)/C=C/CC(N)(O)O (barrier 37.5 kcal/mol, reaction energy 1.1 kcal/mol)
- ethanol → CCOC(O)(O)C/C=C/N(C)C (barrier 38.7 kcal/mol, reaction energy -1.0 kcal/mol)